Retro-[4+2] cycloaddition, calculated barrier and reaction energy (electronic energies, gas phase; products apart; closed-shell steps only; from a machine-learned potential)

(barrier, reaction energy; eV)
FCCC1(Cl)C=NOCO1 | C=O.O=N/C=C(/Cl)CCF | 2.48 ± 0.03 | +1.77 ± 0.03
CN1SC(Br)=C=NC1O | CN=S.O/C=N/C#CBr | 1.49 ± 0.03 | +1.47 ± 0.09
CC1(C)ONC=NC1=N | CC(C)=O.N=C=NC=N | 1.95 ± 0.03 | -0.29 ± 0.03
CC1=C=C(O)SC=N1 | C#N.CC#CC(O)=S | 1.26 ± 0.03 | +0.10 ± 0.02
CN1SC(Br)=C=NC1O | C/N=C/O.N#CC(=S)Br | 0.07 ± 0.03 | -1.16 ± 0.03
N/C=C1\C=C=NCO1 | C=O.N#CC=C=CN | 0.82 ± 0.02 | -0.40 ± 0.03
NNC1=COCC(F)S1 | C=CF.NNC(=S)C=O | 1.91 ± 0.03 | +0.18 ± 0.03
C[SiH2]C1=CCCC(C)S1 | C=CC.C=CC(=S)[SiH2]C | 2.43 ± 0.03 | +1.99 ± 0.03
CC=C=C1C(C)=NCN=C1C | C=NC(C)=C=C=CC.CC#N | 3.72 ± 0.03 | +1.86 ± 0.03
O=C1COC=NC1(F)Cl | C=C=O.O=C/N=C(/F)Cl | 2.89 ± 0.03 | +0.99 ± 0.03
Cl[BH2-]C1=[NH+]NC=CC1 | C=CC=N.[NH+]#C[BH2-]Cl | 1.92 ± 0.02 | +0.82 ± 0.02
OCC1=C(S)CCCS1 | C=C.C=C(S)C(=S)CO | 2.45 ± 0.03 | +1.84 ± 0.03